Calculated reaction path (electronic energies, gas phase; machine-learned potential, ±0.6 kcal/mol)

C=Cc1ccc(C2CCC2)cc1 → C=Cc1ccc(C(=C)CC)cc1

Start (Å)
C -0.994 0.292 -0.837
C -0.357 0.932 -1.886
C 0.997 1.273 -1.799
C 1.677 0.942 -0.626
C 1.037 0.295 0.425
C -0.312 -0.040 0.340
C 1.719 1.969 -2.870
C 1.224 2.352 -4.051
C -1.041 -0.758 1.433
C -1.014 -2.311 1.474
C -1.086 -2.215 3.012
C -0.531 -0.779 2.892
H -2.044 0.044 -0.921
H -0.922 1.175 -2.775
H 2.724 1.202 -0.536
H 1.599 0.063 1.320
H 2.760 2.186 -2.654
H 0.198 2.168 -4.335
H 1.848 2.864 -4.768
H -2.084 -0.436 1.434
H -1.797 -2.847 0.942
H -0.039 -2.675 1.150
H -0.515 -2.935 3.593
H -2.119 -2.212 3.358
H 0.557 -0.792 2.931
H -0.904 -0.013 3.568

Saddle point (Å), 79.5 kcal/mol above the start
C -0.901 0.128 -0.478
C -0.513 0.723 -1.670
C 0.799 1.172 -1.854
C 1.705 0.989 -0.807
C 1.317 0.396 0.387
C 0.005 -0.040 0.570
C 1.256 1.839 -3.080
C 0.522 2.115 -4.163
C -0.383 -0.696 1.870
C -0.208 -2.214 1.912
C -1.668 -2.548 2.001
C -0.127 0.023 3.068
H -1.925 -0.202 -0.353
H -1.244 0.851 -2.457
H 2.726 1.327 -0.929
H 2.031 0.276 1.190
H 2.300 2.134 -3.077
H -0.524 1.854 -4.236
H 0.964 2.617 -5.010
H -1.605 -0.818 1.772
H 0.234 -2.586 0.991
H 0.407 -2.547 2.752
H -2.136 -3.276 1.350
H -2.156 -2.348 2.948
H 0.040 -0.504 3.997
H -0.337 1.083 3.117

Product (Å), -6.4 kcal/mol from the start
C -0.407 -0.356 -0.548
C -0.160 0.334 -1.724
C 0.890 1.252 -1.812
C 1.697 1.425 -0.684
C 1.447 0.737 0.493
C 0.376 -0.157 0.596
C 1.183 2.016 -3.030
C 0.369 2.174 -4.077
C 0.101 -0.886 1.855
C -0.723 -2.149 1.795
C -2.220 -1.880 1.954
C 0.525 -0.430 3.041
H -1.224 -1.062 -0.526
H -0.779 0.142 -2.589
H 2.538 2.105 -0.736
H 2.110 0.876 1.335
H 2.152 2.503 -3.047
H -0.621 1.739 -4.107
H 0.674 2.761 -4.930
H -2.587 -1.188 1.197
H -0.535 -2.675 0.859
H -0.398 -2.812 2.597
H -2.791 -2.803 1.875
H -2.419 -1.437 2.928
H 0.332 -0.991 3.945
H 1.048 0.510 3.148

Changing bonds at start, saddle and product (Å; atoms numbered as listed): C9-H20 1.09, 1.23, 2.78; C11-C12 1.54, 3.18, 3.29; C11-H20 2.58, 1.75, 1.09


N=NC(F)(Cl)C(=S)Br → F/C(Cl)=C(/S)Br.N#N (loss of nitrogen)

Start (Å)
N 2.023 -0.133 -0.895
N 0.971 0.502 -0.908
C -0.290 -0.119 -0.430
F -1.148 0.016 -1.455
Cl -0.176 -1.846 -0.026
C -0.778 0.615 0.817
S 0.209 1.280 1.880
Br -2.663 0.599 0.971
H 1.889 -1.089 -0.509

Saddle point (Å), 4.1 kcal/mol above the start
N 1.625 0.686 -0.873
N 0.722 0.096 -1.361
C -0.472 -0.682 -0.381
F -1.483 -0.772 -1.238
Cl 0.224 -2.245 -0.094
C -0.651 0.185 0.755
S 0.544 0.365 1.847
Br -2.068 1.432 0.571
H 1.594 0.759 0.221

Product (Å), -53.7 kcal/mol from the start
N 1.876 1.217 -1.483
N 1.276 0.608 -2.171
C -0.805 -1.109 -0.114
F -1.834 -1.237 -0.933
Cl 0.197 -2.483 -0.094
C -0.612 -0.008 0.619
S 0.653 0.115 1.814
Br -1.822 1.420 0.414
H 1.106 1.303 1.394

Changing bonds at start, saddle and product (Å; atoms numbered as listed): N1-H9 1.04, 1.10, 2.98; N2-C3 1.48, 1.73, 3.39; S7-H9 3.76, 1.98, 1.34


CCC1SNNC1=O → CCC1SNN=C1O ([1,3] hydrogen shift)

Start (Å)
C 1.670 1.439 -0.557
C 0.833 0.565 0.361
C -0.574 0.333 -0.179
S -0.683 -0.723 -1.646
N -0.740 -2.157 -0.664
N -1.362 -1.795 0.553
C -1.438 -0.444 0.815
O -2.079 0.042 1.715
H 1.779 0.978 -1.538
H 1.202 2.415 -0.690
H 2.664 1.597 -0.145
H 0.736 1.030 1.345
H 1.322 -0.401 0.517
H -1.075 1.279 -0.381
H 0.217 -2.403 -0.438
H -2.157 -2.360 0.806

Saddle point (Å), 50.9 kcal/mol above the start
C 1.637 1.522 -0.562
C 0.835 0.621 0.363
C -0.539 0.290 -0.214
S -0.558 -0.781 -1.705
N -0.819 -2.268 -0.815
N -1.371 -1.858 0.424
C -1.329 -0.588 0.702
O -1.999 -0.379 1.772
H 1.781 1.047 -1.532
H 1.122 2.470 -0.722
H 2.616 1.738 -0.142
H 0.686 1.103 1.331
H 1.372 -0.311 0.547
H -1.093 1.195 -0.459
H 0.088 -2.676 -0.606
H -2.119 -1.734 1.491

Product (Å), 7.4 kcal/mol from the start
C 1.560 1.580 -0.512
C 0.808 0.577 0.347
C -0.519 0.165 -0.289
S -0.415 -0.808 -1.808
N -0.774 -2.319 -0.979
N -1.323 -2.042 0.294
C -1.268 -0.805 0.582
O -1.791 -0.310 1.717
H 1.767 1.162 -1.498
H 0.976 2.490 -0.646
H 2.509 1.852 -0.055
H 0.598 1.000 1.331
H 1.412 -0.321 0.500
H -1.132 1.045 -0.492
H 0.090 -2.826 -0.808
H -2.186 -1.049 2.194

Bond lengths, start to saddle to product (Å; atoms in order): N6-H16 1.01, 1.31, 2.31; O8-H16 2.57, 1.39, 0.96